Computed reactions and their energies (electronic energies, gas phase; reactants and products apart; from a machine-learned potential, ±3 kJ/mol)

**N/C=C\SC=O.N=C1CON1**
1. N/C=C\SC=O.NC1=NOC1; reaction energy -26 kJ/mol